Easiest computed reactions found for NC(=O)C[SiH3], by partner (electronic energies, gas phase; reactants and products apart; closed-shell steps only; ±0.6 kcal/mol)

| partner | products | barrier (kcal/mol) | reaction energy (kcal/mol) |
|---|---|---|---|
| formonitrile oxide | N=C(C[SiH3])O/C=N\O | 12.0 | -12.7 |
| N,N-dimethylvinylamine | CC(OC(=N)C[SiH3])N(C)C | 22.9 | -2.2 |
| vinyl alcohol | NC(O)(C[SiH3])CC=O | 25.1 | -8.1 |
| 1-methoxybutadiene | C/C=C\C(OC)[SiH2]CC(N)=O | 34.1 | -22.8 |
| methyl vinyl ether | COC(C)OC(=N)C[SiH3] | 38.2 | -8.1 |
| ammonia | CC(N)=O.N[SiH3] | 38.3 | -10.6 |
| methanol | NC(O)(CO)C[SiH3] | 79.9 | -1.6 |